Loss of hydrogen, calculated reaction energy and barrier (electronic energies, gas phase; products apart; closed-shell steps only; from a machine-learned potential, ±0.5 kcal/mol)

reaction energy, barrier in kcal/mol
- C[BH2-][SH+]CCOC → CBSCCOC.[H][H]: -4.3, 22.9
- C[C@H]1OCOC[Si@@H]1C(O)=S → C[C@H]1OCOC[Si@@]1([S-])C#[O+].[H][H]: 6.7, 51.0
- CCC(C)(Cl)CCN=N → CCC(C)(Cl)CC=[N+]=[N-].[H][H]: 28.9, 56.2
- CN/C(F)=C(\C)CO → C=C(CO)/C(F)=N/C.[H][H]: 22.1, 62.0
- C/C(Br)=C(\N)CS → C=C(Br)C(=N)CS.[H][H]: 34.9, 68.9
- CC/C(S)=C\C(C)Cl → CCC(=S)/C=C(/C)Cl.[H][H]: 30.9, 75.5
- CN(CS)C(C)(C)O → CN(C=S)C(C)(C)O.[H][H]: 17.4, 82.6
- CC(S)OCO → CC(S)OC=O.[H][H]: 10.6, 83.2
- CCC(C)NS → CC/C(C)=N\S.[H][H]: 24.0, 98.2
- FC1NCC=C1Cl → FC1N=CC=C1Cl.[H][H]: 33.3, 103.9